Isomers by computed energy, kcal/mol (electronic energies, gas phase; best shapes found; from a machine-learned potential, ±0.6 kcal/mol)

CC1=CP2CCC1(Br)O2 < CC1(C(=O)Br)CC=PC1 < C=C(C)C1(Br)CC=PO1 < C=CP1CC(C)=C(Br)O1 < C/C=P\C=C(\C)C(=O)Br
0, 7, 14, 17, 28